Calculated barriers (gas phase, no zero-point energy; relative to separate molecules; closed-shell steps only; from a machine-learned potential)

CCCO/C=N/C1=CCO1
1. C=CC(=O)/N=C/OCCC; barrier 1.16 ± 0.03 eV
COC(=O)/C=C/C(C)=O.[CH2-][S+](C)C
1. CO/C([O-])=C/C(C[S+](C)C)C(C)=O; barrier 0.24 ± 0.04 eV
CC12CCC=C1C=N2
1. CC1=NC=C=CCC1; barrier 1.52 ± 0.02 eV
2. CC12CC=CC1=CN2; barrier 2.62 ± 0.02 eV
3. [C-]#[N+]C1(C)C=CCC1; barrier 2.82 ± 0.03 eV
OCN=S
1. O/C=[NH+]\[S-]; barrier 1.31 ± 0.09 eV
2. [O-]C[NH+]=S; barrier 1.94 ± 0.09 eV
3. O/C=N/S; barrier 2.08 ± 0.09 eV
4. C=NSO; barrier 2.39 ± 0.09 eV
5. SN1CO1; barrier 2.55 ± 0.09 eV
FC1(S)CCN1
1. F.S=C1CCN1; barrier 1.27 ± 0.02 eV
2. NCCC(F)=S; barrier 1.34 ± 0.02 eV
3. F.SC1=NCC1; barrier 1.78 ± 0.02 eV
4. F.SC1=CCN1; barrier 1.99 ± 0.02 eV
5. FC1=NCC1.S; barrier 2.09 ± 0.02 eV
6. FC1=CCN1.S; barrier 2.36 ± 0.02 eV
7. CCNC(F)=S; barrier 3.13 ± 0.02 eV
8. C=C.N=C(F)S; barrier 3.39 ± 0.02 eV
C#CC(N)=C=O.SC1=NCNO1
1. C#C/C(N)=C(/[O-])[N+]1=C(S)ONC1; barrier -0.05 ± 0.04 eV
2. C#CC(N)(C=O)N1CNOC1=S; barrier 0.98 ± 0.04 eV
3. NC1=C=CN2CNOC2(S)C1=O; barrier 1.50 ± 0.04 eV
4. C#C[C@H](N)C(=O)[C@@]1(S)N=CNO1; barrier 2.24 ± 0.04 eV
COC(Br)=C(C)C
1. CBr.CC(C)=C=O; barrier 3.10 ± 0.02 eV
2. CC(C)=COCBr; barrier 3.40 ± 0.09 eV
3. CO/C(C)=C(/C)Br; barrier 3.72 ± 0.03 eV
FC#COCP.OC1=COC1F
1. O=C1[C@H](F)O[C@H]1/C(=C/F)OCP; barrier 0.68 ± 0.04 eV